Isomers by computed energy, kcal/mol (gas phase, electronic energies; best shapes found; from a machine-learned potential, ±0.5 kcal/mol)

isomer,energy
[SiH3][C@H]1CC[Si@H]1Cl,0
Cl[SiH2]C1CC[SiH2]1,1
C=C[SiH2]C([SiH3])Cl,42
[SiH3]C1(Cl)CC[SiH2]1,42
[SiH2]=C(Cl)CC[SiH3],68

isomer,energy
N=C(F)NC(=O)Cl,0
N/C(F)=N/C(=O)Cl,3
NC(F)(Cl)N=C=O,6